Computed reactions, easiest found (electronic energies, gas phase; machine-learned potential, ±0.7 kcal/mol)

{"reactant": "C1=NC1Oc1ccccc1", "reactions_kcal_mol": [{"product": "O=C1C=CC=C[C@@H]1[C@@H]1C=N1", "barrier": 42, "reaction_energy": 13, "type": "[3,3] sigmatropic shift"}, {"product": "O=C1C=CC=C[C@@H]1[C@H]1C=N1", "barrier": 43, "reaction_energy": 13, "type": "[3,3] sigmatropic shift"}, {"product": "O=C1C=CC=CC1N1C=C1", "barrier": 62, "reaction_energy": 53, "type": "[3,3] sigmatropic shift"}]}